Calculated reactions and barriers (electronic energies, gas phase; reactants and products apart; closed-shell steps only; ±0.6 kcal/mol)

reactant: C=N[C@@](C)([SH:1])[C@H:2](NC)[F:3]
product: C=NC(C)([S-:1])/[CH:2]=[NH+]/C.[FH:3]
bonds: broken S1-H4, C2-F3; formed F3-H4
barrier: 26.0 kcal/mol
reaction energy: 28.0 kcal/mol

reactant: C=[N:1][C@](C)([C@@H](F)NC)[SH:2]
product: C=[NH+:1][C@](C)([C@@H](F)NC)[S-:2]
bonds: broken S2-H3; formed N1-H3
barrier: 33.4 kcal/mol
reaction energy: 21.0 kcal/mol

reactant: C[C@](S)([C@@H](F)[NH:3]C)[N:2]=[CH2:1]
product: C[C@]1(S)[C@@H](F)[N:3](C)[CH2:1][NH:2]1
bonds: broken N3-H4; formed C1-N3, N2-H4
barrier: 56.7 kcal/mol
reaction energy: -6.4 kcal/mol

reactant: C[C@@:2](S)(N=[CH2:1])[C@@H:3](F)[NH:4]C
product: C/[C:2](S)=N/[CH3:1].C/[N:4]=[CH:3]/F
bonds: broken C2-C3, N4-H5; formed C1-H5
barrier: 57.4 kcal/mol
reaction energy: 14.3 kcal/mol

reactant: C=N[C@@:1]([C@@H](F)NC)([CH3:2])[SH:3]
product: C=N[C:1](C(F)NC)=[CH2:2].[SH2:3]
bonds: broken C1-S3, C2-H4; formed S3-H4
barrier: 59.2 kcal/mol
reaction energy: 22.6 kcal/mol

reactant: C=[N:1][C@@:2](C)(S)[C@@H:3](F)[NH:4]C
product: C/[N:4]=[CH:3]\F.[CH2-]/[NH+:1]=[C:2](/C)S
bonds: broken C2-C3, N4-H5; formed N1-H5
barrier: 65.8 kcal/mol
reaction energy: 52.5 kcal/mol

* * *

reactant: C=C[BH:1]OC.FC[C:2]1([Cl:3])CC1
product: C=C[B:1](OC)[Cl:3].FC[CH:2]1CC1
bonds: broken B1-H4, C2-Cl3; formed B1-Cl3, H4-C2
barrier: 65.9 kcal/mol
reaction energy: -36.5 kcal/mol

reactant: C=C[BH:1]OC.FC[C:2]1(Cl)C[CH2:3]1
product: C=C[B:1](OC)[CH2:3]C[CH:2](Cl)CF
bonds: broken B1-H4, C2-C3; formed B1-C3, H4-C2
barrier: 66.1 kcal/mol
reaction energy: -38.5 kcal/mol

reactant: C=C[BH:1]OC.FC[C:2]1(Cl)C[CH2:3]1
product: C=C[B:1](OC)[C:2](Cl)(CF)C[CH3:3]
bonds: broken B1-H4, C2-C3; formed B1-C2, H4-C3
barrier: 71.0 kcal/mol
reaction energy: -35.2 kcal/mol

reactant: COB[CH:2]=[CH2:1].F[CH2:3]C1(Cl)CC1
product: COB[C@@H:2]([CH3:1])[C@H:3](F)C1(Cl)CC1
bonds: broken C3-H4; formed C1-H4, C2-C3
barrier: 89.4 kcal/mol
reaction energy: -24.7 kcal/mol

* * *

reactant: C=N[CH:3]1C(=[CH2:5])[O:4]1.NSC=[C:1]=[S:2]
product: C=N[CH:3]1C(=[O:4])[CH2:5]/[C:1](=C\SN)[S:2]1
bonds: broken C3-O4; formed C1-C5, S2-C3
barrier: 15.6 kcal/mol
reaction energy: -72.9 kcal/mol

reactant: C=N[CH:3]1C(=[CH2:5])[O:4]1.NS[CH:1]=[C:2]=S
product: C=N[C@@H:3]1C(=[O:4])[CH2:5][C:2](=S)[C@H:1]1SN
bonds: broken C3-O4; formed C1-C3, C2-C5
barrier: 21.8 kcal/mol
reaction energy: -76.3 kcal/mol

reactant: C=C1O[CH:4]1N=[CH2:3].NS[CH:1]=[C:2]=S
product: C=C1O/[C:4]1=N\[CH2:3][CH:1](SN)[CH:2]=S
bonds: broken C4-H5; formed C1-C3, C2-H5
barrier: 36.0 kcal/mol
reaction energy: -26.1 kcal/mol

* * *

reactant: C=C(C)/C=[C:1](/[OH:2])[O:3]C=[NH:4]
product: C(=[O:3])[NH2:4].C=C(C)C=[C:1]=[O:2]
bonds: broken C1-O3, O2-H5; formed N4-H5
barrier: 12.4 kcal/mol
reaction energy: -3.4 kcal/mol

reactant: C=C(C)/[CH:1]=C(/O)[O:2][CH:3]=[NH:4]
product: C=C(C)[CH2:1]C(O)=[O:2].[CH:3]#[N:4]
bonds: broken O2-C3, N4-H5; formed C1-H5
barrier: 35.5 kcal/mol
reaction energy: -15.0 kcal/mol

reactant: CC(/C=C(/O)[O:2][CH:3]=N)=[CH2:1]
product: C/C(=C/C(O)=[O:2])[CH2:1][CH:3]=N
bonds: broken O2-C3; formed C1-C3
barrier: 37.0 kcal/mol
reaction energy: -27.3 kcal/mol

reactant: CC(/C=[C:2](/O)OC=N)=[CH2:1]
product: CC1=C[C:2](O)(OC=N)[CH2:1]1
bonds: formed C1-C2
barrier: 45.4 kcal/mol
reaction energy: 2.7 kcal/mol

reactant: C=C(C)/C=[C:1](/[OH:2])[O:3]C=N
product: C=C(C)C=[C:1]=[O:2].N=C[OH:3]
bonds: broken C1-O3, O2-H4; formed O3-H4
barrier: 54.9 kcal/mol
reaction energy: 7.4 kcal/mol

reactant: O/C(=C/C(=[CH2:1])[CH3:2])O[CH:3]=[NH:4]
product: OC1=CC(=[CH2:2])[CH2:1][NH:4][CH2:3]O1
bonds: broken C2-H5; formed C1-N4, C3-H5
barrier: 59.4 kcal/mol
reaction energy: -3.9 kcal/mol